Calculated reaction path (electronic energies, gas phase; ±3 kJ/mol)

C/C(=C\N)SN(O)C(C)Cl → CC(=S)CN.CC(Cl)N=O

Start (Å)
C 0.933 1.903 -0.232
C 1.157 0.561 0.411
C 0.973 0.356 1.732
N 0.606 1.321 2.639
S 1.790 -0.786 -0.528
N 0.521 -1.378 -1.481
O 0.183 -0.575 -2.598
C -0.654 -1.874 -0.803
C -1.772 -0.874 -0.584
Cl -1.325 -3.266 -1.733
H 1.206 2.718 0.442
H 1.542 2.000 -1.128
H -0.112 2.056 -0.519
H 1.181 -0.617 2.156
H 0.148 2.146 2.296
H 0.283 1.009 3.535
H -0.128 0.269 -2.243
H -0.304 -2.294 0.134
H -2.572 -1.343 -0.017
H -2.179 -0.545 -1.537
H -1.397 -0.019 -0.021

Saddle point (Å), 136 kJ/mol above the start
C 2.047 2.051 -0.432
C 1.215 0.905 0.049
C -0.086 1.117 0.594
N -0.479 2.478 0.844
S 1.578 -0.651 -0.478
N -0.004 -1.217 -1.246
O -0.906 -0.292 -1.383
C -0.480 -2.422 -0.523
C -1.239 -2.159 0.754
Cl -1.515 -3.314 -1.671
H 2.120 2.808 0.348
H 3.040 1.715 -0.720
H 1.589 2.517 -1.311
H -0.343 0.459 1.419
H -0.409 3.042 0.008
H -1.439 2.517 1.154
H -0.743 0.549 -0.319
H 0.400 -3.041 -0.361
H -1.649 -3.090 1.133
H -2.055 -1.465 0.563
H -0.563 -1.741 1.500

Product (Å), 56 kJ/mol from the start
C 2.517 1.978 0.290
C 1.521 0.909 0.603
C 0.169 1.384 1.087
N -0.340 2.470 0.257
S 1.864 -0.675 0.485
N -0.818 -0.960 -1.821
O -1.438 -0.147 -1.186
C -0.902 -2.352 -1.243
C -1.673 -2.475 0.037
Cl -1.629 -3.297 -2.563
H 2.602 2.657 1.141
H 3.484 1.552 0.051
H 2.149 2.580 -0.540
H 0.328 1.775 2.096
H -0.742 2.087 -0.589
H -1.084 2.953 0.741
H -0.496 0.523 1.169
H 0.134 -2.674 -1.157
H -1.682 -3.515 0.353
H -2.696 -2.131 -0.093
H -1.187 -1.875 0.805

Changing bonds at start, saddle and product (Å; atoms numbered as listed): S5–N6 1.69, 1.85, 3.55; O7–H17 0.97, 1.36, 2.62; C3–H17 4.12, 1.26, 1.09


CSN=C1COCOC1 → C[SH+][N-]C1=COCOC1 ([1,4] hydrogen shift)

Start (Å)
C -2.710 2.487 -0.299
S -1.748 1.399 0.747
N -0.639 0.898 -0.435
C 0.190 -0.033 -0.157
C 0.285 -0.779 1.147
O 0.733 -2.112 0.960
C 1.855 -2.167 0.127
O 1.565 -1.742 -1.171
C 1.248 -0.361 -1.176
H -3.239 1.920 -1.059
H -3.427 2.986 0.351
H -2.059 3.224 -0.760
H 0.965 -0.239 1.820
H -0.692 -0.837 1.623
H 2.662 -1.547 0.548
H 2.156 -3.207 0.070
H 2.152 0.218 -0.941
H 0.906 -0.094 -2.170

Saddle point (Å), 221 kJ/mol above the start
C -2.680 2.077 -0.159
S -1.298 1.525 0.840
N -0.191 1.286 -0.350
C 0.467 0.138 -0.121
C 0.278 -0.662 1.007
O 0.793 -1.958 1.026
C 1.893 -2.088 0.167
O 1.579 -1.743 -1.149
C 1.326 -0.353 -1.257
H -2.974 1.284 -0.839
H -3.495 2.354 0.504
H -2.329 2.942 -0.716
H 0.218 -0.235 2.002
H -1.358 0.022 1.036
H 2.711 -1.451 0.531
H 2.175 -3.135 0.169
H 2.269 0.206 -1.262
H 0.822 -0.192 -2.205

Product (Å), 168 kJ/mol from the start
C -2.191 2.673 -0.010
S -1.390 1.273 0.750
N -0.817 0.527 -0.527
C 0.126 -0.466 -0.227
C 0.185 -1.222 0.882
O 1.185 -2.143 1.103
C 2.269 -1.924 0.235
O 1.872 -1.877 -1.100
C 1.100 -0.710 -1.342
H -2.749 2.318 -0.872
H -2.844 3.141 0.724
H -1.407 3.357 -0.323
H -0.539 -1.190 1.683
H -2.594 0.718 1.132
H 2.751 -0.977 0.514
H 2.943 -2.766 0.351
H 1.751 0.160 -1.480
H 0.556 -0.878 -2.269

Bond lengths, start to saddle to product (Å; atoms in order): C5–H14 1.09, 1.77, 3.40; S2–H14 2.62, 1.52, 1.38


C=C(S)OCCO → C=C=S.OCCO

Start (Å)
C 1.558 0.466 1.730
C 0.283 0.764 1.462
S -0.641 1.853 2.493
O -0.475 0.262 0.461
C 0.179 -0.618 -0.441
C -0.787 -0.944 -1.545
O -0.923 0.204 -2.364
H 2.062 0.981 2.532
H 2.103 -0.280 1.174
H -1.352 2.381 1.489
H 1.068 -0.136 -0.853
H 0.474 -1.531 0.084
H -1.744 -1.235 -1.105
H -0.391 -1.790 -2.115
H -1.671 0.077 -2.947

Saddle point (Å), 162 kJ/mol above the start
C 1.412 -0.211 2.185
C 0.456 0.573 1.693
S -0.178 2.155 1.858
O -0.425 0.034 0.625
C 0.246 -0.323 -0.607
C -0.805 -0.484 -1.667
O -1.382 0.790 -1.868
H 2.064 0.173 2.952
H 1.538 -1.227 1.846
H -0.872 1.118 0.646
H 0.943 0.477 -0.858
H 0.783 -1.252 -0.432
H -1.548 -1.214 -1.339
H -0.322 -0.857 -2.575
H -2.170 0.701 -2.405

Product (Å), 59 kJ/mol from the start
C 1.402 1.045 2.495
C 0.951 2.267 2.352
S 0.405 3.715 2.173
O -0.561 -0.733 0.514
C 0.164 -0.918 -0.689
C -0.771 -1.072 -1.861
O -1.516 0.139 -1.929
H 2.289 0.863 3.083
H 0.873 0.225 2.025
H -1.210 -0.048 0.327
H 0.836 -0.074 -0.869
H 0.763 -1.819 -0.567
H -1.432 -1.923 -1.691
H -0.200 -1.236 -2.778
H -2.251 0.024 -2.530

Changing bonds at start, saddle and product (Å; atoms numbered as listed): C2–O4 1.35, 1.49, 3.83; S3–H10 1.34, 1.74, 4.49; O4–H10 2.51, 1.17, 0.96